Calculated reaction path (gas phase, no zero-point energy; machine-learned potential, ±0.02 eV)

C=C(Br)/C(=C/Cl)CC → CCC1=C(Br)CC1Cl (ring closure (ring of 4))

Start (Å)
C 1.81 -1.45 -0.40
C 0.51 -1.32 -0.16
Br -0.69 -2.62 -0.87
C -0.11 -0.25 0.63
C 0.41 -0.02 1.84
Cl -0.11 1.25 2.89
C -1.23 0.55 0.01
C -0.72 1.43 -1.13
H 2.21 -2.29 -0.96
H 2.49 -0.70 -0.03
H 1.19 -0.63 2.26
H -1.70 1.15 0.77
H -1.98 -0.15 -0.37
H -0.22 0.83 -1.89
H -1.53 1.97 -1.60
H 0.01 2.15 -0.75

Saddle point (Å), 1.52 eV above the start
C 1.31 1.42 1.20
C -0.04 1.06 0.97
Br -1.47 1.55 2.09
C -0.13 0.44 -0.25
C 1.06 0.90 -0.86
Cl 1.97 -0.15 -1.92
C -1.12 -0.55 -0.76
C -0.90 -1.95 -0.19
H 2.05 0.63 1.22
H 1.58 2.33 1.72
H 1.21 1.94 -1.11
H -2.12 -0.19 -0.49
H -1.08 -0.57 -1.85
H 0.08 -2.32 -0.47
H -1.65 -2.64 -0.57
H -0.97 -1.93 0.89

Product (Å), 0.14 eV from the start
C 1.42 1.43 0.90
C 0.02 0.94 1.12
Br -1.12 1.09 2.60
C -0.15 0.39 -0.09
C 1.21 0.85 -0.52
Cl 2.35 -0.45 -0.99
C -1.22 -0.39 -0.77
C -1.12 -1.88 -0.42
H 2.19 0.92 1.47
H 1.58 2.51 0.95
H 1.23 1.58 -1.33
H -2.19 -0.01 -0.46
H -1.13 -0.25 -1.84
H -0.15 -2.28 -0.71
H -1.90 -2.45 -0.94
H -1.25 -2.03 0.65

Changing bonds at start, saddle and product (Å; atoms numbered as listed): C1–C5 3.01, 2.14, 1.56